Calculated reactions, lowest barriers found (gas phase, electronic energies; reactants and products apart; closed-shell steps only)

reaction, barrier, reaction energy (kcal/mol)
C#CCNC(C)=O.Nc1ccccc1>>C#CCN[C@@](C)(O)[C@@H]1C=CC=CC1=N  40 ± 1  +27 ± 1
C#CCNC(C)=O.Nc1ccccc1>>C#CCN(C(C)=O)C1C=C(N)C=CC1  62 ± 1  +15 ± 1
CC(=O)NC(F)F.FB(F)F>>CC(=O)N(B(F)F)C(F)F.F  34 ± 1  +17 ± 1
CC(=O)N[N+](=O)[O-].FB(F)F>>CC(=N)OB(F)F.O=[N+]([O-])F  42 ± 1  +41 ± 1
C1=CCC=C1.C[Si](C)(C)CC(N)=O>>C[Si](C)(C)/C=C(/N)OC1C=CCC1  44 ± 1  +11 ± 1
C1=CCC=C1.C[Si](C)(C)CC(N)=O>>C[Si](C)(C)CC(=O)NC1C=CCC1  50 ± 1  -16 ± 1
C1=CCC=C1.NC(=O)CO>>NC(O)(CO)C1C=CC=C1  32 ± 1  +1 ± 1
C1=CCC=C1.NC(=O)CO>>N[C@@]1(CO)O[C@@H]2C=C[C@H]1C2  35 ± 1  +8 ± 1
C1=CCC=C1.NC(=O)CO>>N[C@@]1(CO)O[C@H]2C=C[C@@H]1C2  38 ± 1  +10 ± 1
C1=CCC=C1.NC(=O)CO>>N=C(CO)OC1CC=CC1  45 ± 1  +1 ± 1
C1=CCC=C1.NC(=O)CO>>O=C(CO)NC1C=CCC1  51 ± 1  -16 ± 1
C1=CCC=C1.NC(=O)CO>>NC(=O)COC1C=CCC1  52 ± 1  -12 ± 1
C1=CCC=C1.NC(=O)CO>>NC(=O)COC1CC=CC1  58 ± 1  -12 ± 1
C1=CCC=C1.NC(=O)CO>>O=C(CO)NC1CC=CC1  70 ± 1  -16 ± 1
C1=CCC=C1.NC(=O)Cc1ccco1>>NC(=O)C[C@@]12C=C[C@@H](O1)[C@H]1C=CC[C@H]12  26 ± 1  -13 ± 1
C1=CCC=C1.NC(=O)CCl>>N[C@@]1(CCl)O[C@@H]2C=C[C@H]1C2  34 ± 1  +6 ± 1
C1=CCC=C1.NC(=O)CCl>>NC(O)(CCl)C1C=CC=C1  34 ± 1  +1 ± 1
C1=CCC=C1.NC(=O)CCl>>N=C(CCl)OC1C=CCC1  40 ± 1  0 ± 1
C1=CCC=C1.NC(=O)CCl>>N/C(=C\Cl)OC1CC=CC1  48 ± 1  +11 ± 1
C1=CCC=C1.NC(=O)CCl>>O=C(CCl)NC1C=CCC1  48 ± 1  -16 ± 1
C1=CCC=C1.NC(=O)CCl>>NC(=O)[C@@H](Cl)[C@@H]1C=CCC1  52 ± 1  -21 ± 1
C1=CCC=C1.CC(=O)NBr>>Br.CC(=O)NC1C=CC=C1  32 ± 2  -25 ± 1
C1=CCC=C1.CC(=O)NBr>>C[C@@]1(NBr)O[C@H]2C=C[C@@H]1C2  34 ± 1  +2 ± 1
C1=CCC=C1.CC(=O)NBr>>CC(O)(NBr)C1C=CC=C1  34 ± 1  -5 ± 1
C1=CCC=C1.CC(=O)NBr>>C/C(=N/Br)OC1C=CCC1  36 ± 1  -5 ± 1
C1=CCC=C1.CC(=O)NBr>>CC(=O)N(Br)C1C=CCC1  42 ± 1  -18 ± 1
C1=CCC=C1.CC(=O)NBr>>C/C(=N/Br)OC1CC=CC1  43 ± 1  -5 ± 1
C1=CCC=C1.CC(=O)NBr>>CC(=N)O[C@@H]1CC=C[C@@H]1Br  45 ± 2  -31 ± 1
C1=CCC=C1.CC(=O)NBr>>C=C(NBr)OC1CC=CC1  47 ± 1  +9 ± 1
C1=CCC=C1.CC(=O)NBr>>O=C(CC1C=CCC1)NBr  52 ± 1  -19 ± 1